Calculated relative energies of isomers, kcal/mol (electronic energies, gas phase; best shapes found; machine-learned potential, ±0.6 kcal/mol)

CC(C)=CC(C)C=O  0
CC(C)=C/C(C)=C/O  6
C=C(C)[C@@H]1[C@H](C)[C@@H]1O  21

CC1COCC(F)=C1O  0
CCC1OCC(F)=C1O  6
C=C(C)/C(O)=C(/F)CO  12
CCCOCC(F)=C=O  29

C[C@@]12CCCC[C@@H]1S2  0
CC1=CCCCC1S  1
CCC/C=C(/C)C=S  18
C=CCC(S)C(=C)C  25

C=CC(C)(N)C(=C)C  0
C=C1C[C@@H](C)[C@@]1(C)N  1
C=C[C@@]1(C)C[C@@]1(C)N  5